Reactions found by calculation (gas phase, electronic energies; reactants and products apart; closed-shell steps only)

reactant: C[C:1]1(N=S)[NH:2][O:3]1.O=C1N=C[C:4]1=[S:5]
product: C[C:1](N=S)=[O:3].O=C1N=C[C:4]12[NH:2][S:5]2
bonds: broken C1–N2, N2–O3; formed N2–C4, N2–S5
barrier: 10.4 ± 2.2 kcal/mol
reaction energy: -38.4 ± 2.2 kcal/mol

---

reactant: CC(=S)[C:1]1(Cl)N=C[S:2]1
product: CC(=S)/[C:1](Cl)=N\C=[S:2]
bonds: broken C1–S2
barrier: 15.2 ± 0.6 kcal/mol
reaction energy: -4.6 ± 0.6 kcal/mol

reactant: C[C:1](C1(Cl)N=[CH:3][S:4]1)=[S:2]
product: C[C@:1]12[C@](Cl)(N=[CH:3][S:2]1)[S:4]2
bonds: broken C3–S4; formed C1–S4, S2–C3
barrier: 46.6 ± 0.6 kcal/mol
reaction energy: -22.9 ± 0.6 kcal/mol

reactant: CC(=S)[C:1]1(Cl)[N:2]=[CH:3][S:4]1
product: CC(=S)[C:1](Cl)=[S:4].[N:2]#[CH:3]
bonds: broken C1–N2, C3–S4
barrier: 54.0 ± 0.6 kcal/mol
reaction energy: 4.4 ± 0.6 kcal/mol

---

reactant: C=CC(OC=[CH2:1])=[C:2]=NC
product: C=C[C-]1[O+]=C[CH2:1]/[C:2]1=N/C
bonds: formed C1–C2
barrier: 28.7 ± 0.7 kcal/mol
reaction energy: 5.6 ± 2.1 kcal/mol

reactant: CN=C=[C:3](C=[CH2:4])[O:2]C=[CH2:1]
product: CN=C=[C:3]=C[CH2:4][CH2:1]C=[O:2]
bonds: broken O2–C3; formed C1–C4
barrier: 47.1 ± 0.7 kcal/mol
reaction energy: -7.5 ± 0.6 kcal/mol

reactant: C=COC(=C=N[CH3:1])C=[CH2:2]
product: C=CO/C([C]N=[CH2:1])=C/[CH3:2]
bonds: broken C1–H3; formed C2–H3
barrier: 55.6 ± 0.7 kcal/mol
reaction energy: 12.8 ± 0.6 kcal/mol

reactant: C=[CH:4][C:3](=C=NC)[O:2]C=[CH2:1]
product: C([CH3:1])=[O:2].C=[C:4]=[C:3]=C=NC
bonds: broken O2–C3, C4–H5; formed C1–H5
barrier: 61.7 ± 0.6 kcal/mol
reaction energy: 19.1 ± 0.6 kcal/mol

---

reactant: C(#[CH:1])[CH:2]1C=CO1.CN(O)[C:3](Br)=[O:4]
product: CN(O)[C:3](Br)([CH:1]=C=[C:2]1C=CO1)[OH:4]
bonds: broken C2–H5; formed C1–C3, H5–O4
barrier: 40.5 ± 0.8 kcal/mol
reaction energy: -1.0 ± 0.8 kcal/mol

reactant: C1=CC([C:2]#[CH:1])O1.CN(C(=O)Br)[OH:3]
product: CN(C(=O)Br)[O:3][C:2](C1C=CO1)=[CH2:1]
bonds: broken O3–H4; formed C1–H4, C2–O3
barrier: 46.1 ± 0.8 kcal/mol
reaction energy: -33.9 ± 0.8 kcal/mol

reactant: C#C[CH:1]1C=[CH:2]O1.CN(O)[C:3](Br)=[O:4]
product: C#C[C:1]1=C[C@H:2]([O:4][C@@H:3](Br)N(C)O)O1
bonds: broken C1–H5; formed C2–O4, H5–C3
barrier: 54.5 ± 0.8 kcal/mol
reaction energy: -0.5 ± 0.9 kcal/mol

---

reactant: C1=[CH:2]C[CH:3]=C1.CSCC(=O)OP(=O)(O)[OH:1]
product: CSCC(=O)OP(=O)(O)[O:1][CH:2]1C=C[CH2:3]C1
bonds: broken O1–H4; formed O1–C2, H4–C3
barrier: 31.5 ± 1.1 kcal/mol
reaction energy: -10.4 ± 1.1 kcal/mol

---

reactant: CC[C:1]1(F)C(C)=C[CH2:2]1
product: CC/[C:1](F)=C(/C)C=[CH2:2]
bonds: broken C1–C2
barrier: 34.9 ± 0.6 kcal/mol
reaction energy: -6.6 ± 0.6 kcal/mol

reactant: CC1=CC[C:2]1([CH2:1]C)[F:3]
product: CC1=CC/[C:2]1=[CH:1]/C.[FH:3]
bonds: broken C1–H4, C2–F3; formed F3–H4
barrier: 58.5 ± 0.6 kcal/mol
reaction energy: 15.3 ± 0.6 kcal/mol

reactant: CC1=[CH:4]C[C:3]1(F)[CH2:2][CH3:1]
product: CC1=[C:3](F)C[CH2:4]1.[CH2:1]=[CH2:2]
bonds: broken C1–H5, C2–C3; formed C4–H5
barrier: 63.1 ± 0.6 kcal/mol
reaction energy: 29.6 ± 0.6 kcal/mol

reactant: CC[C:1]1(F)CC=[C:2]1[CH3:3]
product: CC[CH:1](F)CC=[C:2]=[CH2:3]
bonds: broken C1–C2, C3–H4; formed C1–H4
barrier: 105.3 ± 0.6 kcal/mol
reaction energy: 9.7 ± 0.6 kcal/mol

---

reactant: CC(=O)OP(O)(=[O:1])[OH:2].[CH3][Mg:3][Cl]
product: CC(=O)O[P+](O)([OH:1])[O:2][Mg-:3]([CH3])[Cl]
bonds: broken O2–H4; formed O1–H4, O2–Mg3
barrier: 19.9 ± 0.8 kcal/mol
reaction energy: -25.4 ± 0.8 kcal/mol

---

reactant: CC(=O)OP(O)(=[O:1])[OH:2].[N+](#[CH:3])[O-:4]
product: CC(=O)OP(O)([O:1]/[CH:3]=N\[OH:4])=[O:2]
bonds: broken O2–H5; formed O1–C3, H5–O4
barrier: 10.4 ± 0.8 kcal/mol
reaction energy: -21.4 ± 0.8 kcal/mol

reactant: C[C:1](OP(=O)(O)O)=[O:2].[N+](#[CH:3])[O-:4]
product: C[C:1]1(OP(=O)(O)O)[O:2][CH:3]=N[O:4]1
bonds: formed C1–O4, O2–C3
barrier: 23.1 ± 0.8 kcal/mol
reaction energy: -26.7 ± 0.8 kcal/mol

reactant: C[C:1](=O)[O:2]P(=O)(O)O.[N+](#[CH:3])[O-:4]
product: C[C:1](=O)[O:4]/N=[CH:3]\[O:2]P(=O)(O)O
bonds: broken C1–O2; formed C1–O4, O2–C3
barrier: 35.8 ± 0.8 kcal/mol
reaction energy: -28.1 ± 0.8 kcal/mol

---

reactant: CC(C)(CO/[CH:2]=[CH:1]/CF)[CH3:3]
product: CC1(C)CO[CH:2]([CH2:1]CF)[CH2:3]1
bonds: broken C3–H4; formed C1–H4, C2–C3
barrier: 94.1 ± 0.7 kcal/mol
reaction energy: -15.1 ± 0.7 kcal/mol

reactant: CC(C)(C)[CH2:3][O:2]/[CH:1]=C/CF
product: CC(C)(C)[CH:3]=[O:2].FCC=[CH2:1]
bonds: broken C1–O2, C3–H4; formed C1–H4
barrier: 100.5 ± 0.7 kcal/mol
reaction energy: 10.0 ± 0.7 kcal/mol

---

reactant: OB(O)/[CH:1]=C/[O:2][CH2:3][CH:4]1CC1
product: C1C[C:4]1=[CH2:3].OB(O)[CH2:1]C=[O:2]
bonds: broken O2–C3, C4–H5; formed C1–H5
barrier: 61.4 ± 0.7 kcal/mol
reaction energy: 19.3 ± 0.7 kcal/mol

reactant: OB(O)/C=C/OC[CH:1]1[CH2:2][CH2:3]1
product: OB(O)/C=C/OC[CH2:1][CH:3]=[CH2:2]
bonds: broken C1–C2, C3–H4; formed C1–H4
barrier: 69.4 ± 0.7 kcal/mol
reaction energy: -5.5 ± 0.7 kcal/mol

reactant: OB(O)/C=C/O[CH2:1][CH:2]1C[CH2:3]1
product: OB(O)/C=C/O/[CH:1]=[CH:2]/C[CH3:3]
bonds: broken C1–H4, C2–C3; formed C3–H4
barrier: 74.7 ± 2.1 kcal/mol
reaction energy: -6.3 ± 0.7 kcal/mol

reactant: OB(O)/C=C/OC[CH:1]1[CH2:2][CH2:3]1
product: OB(O)/C=C/OC[C:1](=[CH2:2])[CH3:3]
bonds: broken C1–H4, C2–C3; formed C3–H4
barrier: 75.3 ± 2.1 kcal/mol
reaction energy: -6.0 ± 0.7 kcal/mol

reactant: OB(O)/C=[CH:1]/[O:2][CH2:3]C1CC1
product: C1CC1[CH:3]=[O:2].OB(O)C=[CH2:1]
bonds: broken C1–O2, C3–H4; formed C1–H4
barrier: 81.0 ± 2.1 kcal/mol
reaction energy: 10.6 ± 0.7 kcal/mol

reactant: OB(O)/[CH:1]=[CH:2]/OCC1C[CH2:3]1
product: OB(O)[CH2:1][C@@H:2]1OC[C@H]2C[C@H:3]21
bonds: broken C3–H4; formed C1–H4, C2–C3
barrier: 89.5 ± 0.7 kcal/mol
reaction energy: -16.8 ± 0.7 kcal/mol

---

reactant: CC(C)/C=C/OCc1c[cH:1]c(F)[cH:2]c1
product: CC(C)/C=C/OCC1=C[CH2:1]C(F)=[C:2]=C1
bonds: broken C2–H3; formed C1–H3
barrier: 110.8 ± 1.0 kcal/mol
reaction energy: 74.2 ± 1.0 kcal/mol

---

reactant: CC[C:1]1=C[CH2:2][O:3][CH2:4]1
product: CC[CH:1](C=[CH2:2])[CH:4]=[O:3]
bonds: broken C2–O3, C4–H5; formed C1–H5
barrier: 64.4 ± 2.0 kcal/mol
reaction energy: 0.2 ± 0.3 kcal/mol

reactant: CCC1=[CH:1][CH2:2][O:3][CH2:4]1
product: CCC([CH2:1][CH:2]=[O:3])=[CH2:4]
bonds: broken C2–H5, O3–C4; formed C1–H5
barrier: 67.8 ± 2.0 kcal/mol
reaction energy: -1.5 ± 0.3 kcal/mol